Computed reactions, easiest found (gas phase, electronic energies; closed-shell steps only; machine-learned potential, ±4 kJ/mol)

From COP(OC)OCc1ccc(N)cc1
- COP(OC)OCC1=CCC(=N)C=C1: energy change 113 kJ/mol; Ea = 340 kJ/mol  (hydrogen shift)